Computed reactions, easiest found (gas phase, electronic energies; reactants and products apart; closed-shell steps only)

product, reaction energy, barrier (kcal/mol)

From C#CC(=C=S)C(C)CC
C#CC#CS.C/C=C/C	36.2 ± 0.7	51.5 ± 0.6
C#C[C@@]1(C=S)C[C@@H]1CC	6.1 ± 0.6	52.1 ± 2.1
C#CC#CS.C=CCC	38.7 ± 0.7	54.1 ± 0.6
C=C=C=C=S.C=CCC	27.8 ± 0.7	59.8 ± 0.6
C=C1CCC(C)C1=C=S	-31.6 ± 0.6	71.8 ± 2.1

From CC(=O)CC(CO)OP(=O)(O)O
CC(=O)CC1COP(O)(O)(O)O1	10.0 ± 0.8	28.8 ± 0.8
C[C@@]1(O)C[C@@H](OP(=O)(O)O)CO1	2.6 ± 0.8	47.2 ± 0.8
CC(=O)C/C=C\O.O=P(O)(O)O	16.7 ± 0.8	65.9 ± 0.8
C/C(O)=C/C(CO)OP(=O)(O)O	14.0 ± 0.8	76.3 ± 0.9  ([1,3] hydrogen shift)

From [BH3-][S+](C)/C=C/C(C)=O
C/C(O)=C/C1[BH2-][S+]1C	-11.9 ± 0.6	42.0 ± 0.6
[BH3-][S+]1CC1/C=C(/C)O	6.8 ± 0.6	60.9 ± 0.6
[BH3-][S+](C)C=C=C(C)O	24.6 ± 0.6	68.8 ± 0.6  ([1,3] hydrogen shift)
[BH3-][S+](C)/C=C/C(=C)O	8.1 ± 0.6	69.1 ± 0.6  ([1,3] hydrogen shift)

From C/C(O)=C\NO.CN1CNP1C
CN1CN(C(C)(O)CNO)P1C	-24.4 ± 0.9	54.5 ± 0.8  (addition)

From CC[C@@]1(C)[C@H](N)CC[C@@]1(C)O
C=C1CC[C@@H](N)[C@]1(C)CC.O	14.1 ± 0.8	66.7 ± 0.8  (loss of water)
CC[C@@H](N)[C@](C)(CC)C(C)=O	2.6 ± 0.8	81.0 ± 0.8
C.CC[C@]1(C)C(=O)CC[C@H]1N	4.0 ± 0.8	88.4 ± 0.8  (loss of methane)
CC[C@@](C)(O)[C@](C)(C=N)CC	13.8 ± 0.8	95.4 ± 0.8

From C=N/C(C)=C/C(C)=S
C=NC(=C)/C=C(/C)S	3.7 ± 0.6	25.1 ± 0.6  ([1,5] hydrogen shift)
CC(=S)C1CN=C1C	3.2 ± 0.6	34.0 ± 0.6  (ring closure (ring of 4))
C=NC(C)=C=C(C)S	17.9 ± 0.6	57.6 ± 0.6  ([1,3] hydrogen shift)
C=N/C(C)=C/C(=C)S	5.5 ± 0.6	57.8 ± 0.6  ([1,3] hydrogen shift)
C/N=C1\CC1C(C)=S	21.0 ± 0.6	70.8 ± 2.1
C/C(S)=C\C1(C)C=N1	24.0 ± 0.6	87.0 ± 0.6